Computed reactions and their energies (gas phase, electronic energies; products apart; ±0.6 kcal/mol)

Reactions of CCC(N)(F)C(N)=O

| product | reaction energy (kcal/mol) | kind |
|---|---|---|
| CCC(=N)C(N)=O.F | 11 | loss of hydrogen fluoride |
| CCC(=[NH2+])C(=N)[O-].F | 38 | loss of hydrogen fluoride |
| CCC(=N)C(=N)O.F | 25 | loss of hydrogen fluoride |
| C=C.N/C(O)=C(/N)F | 55 | loss of ethylene |